Calculated relative energies of isomers, kJ/mol (gas phase, electronic energies; best shapes found; machine-learned potential, ±3 kJ/mol)

OB(O)C/N=C\c1ccccc1  0
O[B-](O)=C/[NH+]=C\c1ccccc1  64
OB(O)/C=N\C=C1\C=CC=CC1  124
OB1CN=C[C@H]2C=CC=C[C@@H]2O1  133
OB(O)/C=N/[C@H]1C2=CC=CC[C@H]21  247
OB(O)/C=N\[C@H]1C2=CC=CC[C@H]21  281

C[C@H]1CC[C@H](O)P1C  0
CCC(C)P(C)C=O  34
CPC(C)CCC=O  40

C/N=C\c1cccs1  0
[CH2-]/[NH+]=C\c1cccs1  107
C=N[C@H]1[C@@H]2C=CS[C@@H]21  113

CSCCC1CC=NN1  0
CSCCCCC=[N+]=[N-]  67
CSCCC/C=C/N=N  77
CSCCC/C=C\N=N  80

COc1ccc(/C=N\CCl)cc1  0
COC1=CC/C(=C\N=C/Cl)C=C1  79
C=N/C=C1/C=CC(OC)=CC1Cl  97
COC1=C[C@H]2[C@@H](C=C1)[C@@H]2/N=C\Cl  119

C=NC(=C)C(=C)Br  0
C=C(Br)C1=NCC1  7
C=NC1=C(Br)CC1  19
C#[N+][C-](C)C(=C)Br  105